Calculated reactions, lowest barriers found (gas phase, electronic energies; products apart; closed-shell steps only)

CCSSC(F)CC
  C/C=C\SSCC.F   barrier 2.41 ± 0.02 eV   ΔE = 0.58 ± 0.03 eV
  C/C=C/SSCC.F   barrier 2.53 ± 0.02 eV   ΔE = 0.57 ± 0.02 eV
  C=C.CCC(F)SS   barrier 2.76 ± 0.03 eV   ΔE = 1.22 ± 0.02 eV
  CCC(F)=S.CCS   barrier 3.22 ± 0.09 eV   ΔE = 0.91 ± 0.03 eV
  CC=S.CCC(F)S   barrier 3.27 ± 0.02 eV   ΔE = 1.24 ± 0.02 eV
  CCSC(F)SCC   barrier 4.02 ± 0.03 eV   ΔE = 0.49 ± 0.02 eV
  CCC(F)SCSC   barrier 4.05 ± 0.03 eV   ΔE = 0.43 ± 0.02 eV


Cc1co/c(=N/C2NO2)[nH]1
  Cc1coc(/N=C\NO)n1   barrier 2.34 ± 0.03 eV   ΔE = -0.90 ± 0.03 eV


C/N=C1/C[C@H](C)C[C@](C)(O)O1
  C/N=C(\O)CC(C)CC(C)=O   barrier 2.01 ± 0.03 eV   ΔE = -0.01 ± 0.03 eV
  CNC(=O)CC(C)/C=C(\C)O   barrier 2.56 ± 0.03 eV   ΔE = 0.05 ± 0.03 eV
  C/N=C1/CC(C)C=C(C)O1.O   barrier 2.89 ± 0.03 eV   ΔE = 0.66 ± 0.03 eV
  C=C1CC(C)C/C(=N/C)O1.O   barrier 3.11 ± 0.03 eV   ΔE = 0.86 ± 0.03 eV


NOC(=O)O/C=C/CO
  NOC(=O)C(C=O)CO   barrier 2.65 ± 0.03 eV   ΔE = -0.40 ± 0.03 eV
  C=CC(O)OC(=O)ON   barrier 2.80 ± 0.03 eV   ΔE = -0.41 ± 0.03 eV
  NOC(=O)OCC1CO1   barrier 3.26 ± 0.03 eV   ΔE = 0.42 ± 0.03 eV
  C=COC(=O)ON.C=O   barrier 3.27 ± 0.09 eV   ΔE = 0.79 ± 0.03 eV
  C#CCO.NOC(=O)O   barrier 3.54 ± 0.03 eV   ΔE = 1.18 ± 0.03 eV


O=C[C@]12[BH2-][N+]1=C[C@@H]([SiH3])CO2
  [BH3-][C@@]1(C#[O+])N=C[C@@H]([SiH3])CO1   barrier 1.54 ± 0.03 eV   ΔE = 1.27 ± 0.03 eV
  O=C[C@@H]1BN=C[C@@H]([SiH3])CO1   barrier 1.62 ± 0.09 eV   ΔE = -1.00 ± 0.03 eV
  OC1C23[BH2-][N+]12C=C([SiH3])CO3   barrier 1.73 ± 0.03 eV   ΔE = 0.58 ± 0.03 eV
  C=O.O=CC1=[N+](/C=C/[SiH3])[BH2-]1   barrier 2.19 ± 0.03 eV   ΔE = 1.73 ± 0.03 eV
  O=CC([SiH3])/C=[N+]1/[BH2-]/C1=C/O   barrier 2.64 ± 0.03 eV   ΔE = 0.56 ± 0.03 eV


C=C1C[C@H](Cl)CO[C@@H]1O
  C=C(C=O)CC(Cl)CO   barrier 2.09 ± 0.03 eV   ΔE = 0.19 ± 0.03 eV
  C/C(=C\O)CC(Cl)C=O   barrier 2.60 ± 0.03 eV   ΔE = 0.32 ± 0.03 eV
  C=C1C=CCOC1O.Cl   barrier 2.61 ± 0.03 eV   ΔE = 0.74 ± 0.03 eV
  C/C(=C/O)CC(Cl)C=O   barrier 2.76 ± 0.03 eV   ΔE = 0.18 ± 0.03 eV
  C=C1CC=COC1O.Cl   barrier 2.77 ± 0.03 eV   ΔE = 0.73 ± 0.03 eV
  C=C1[C@@H](O)OCC[C@H]1Cl   barrier 3.30 ± 0.03 eV   ΔE = 0.08 ± 0.03 eV
  C=CCC(Cl)COC=O   barrier 3.67 ± 0.03 eV   ΔE = 0.01 ± 0.03 eV
  C=C(Cl)CC(=C)C(O)O   barrier 3.74 ± 0.03 eV   ΔE = 0.53 ± 0.03 eV